Easiest reactions found, calculated (electronic energies, gas phase; relative to separate molecules; from a machine-learned potential, ±0.6 kcal/mol)

# Cl.O=C=NCCC(=O)O

| product | barrier (kcal/mol) | reaction energy (kcal/mol) |
|---|---|---|
| O=C(O)CC/N=C(/O)Cl | 28.1 | 3.1 |
| O=C=NCCC(O)(O)Cl | 28.3 | 6.8 |
| O=C(O)CCNC(=O)Cl | 32.0 | -16.8 |